Easiest reactions found, calculated (electronic energies, gas phase; products apart; machine-learned potential, ±3 kJ/mol)

reaction, barrier, reaction energy (kJ/mol)
C=C[C@@H]1NC(=O)[C@H]1COC>>C=C/C=C/COC.N=C=O,195,35
C=C[C@@H]1NC(=O)[C@H]1COC>>C=C[C@@H]1N=C(O)[C@H]1COC,272,67
C=C[C@@H]1NC(=O)[C@H]1COC>>C=CC(N)C(=C=O)COC,347,78
C=C[C@@H]1NC(=O)[C@H]1COC>>C=CC(CCOC)N=C=O,425,-23